Calculated reaction energies (gas phase, electronic energies; relative to separate molecules; machine-learned potential, ±0.8 kcal/mol)

Reactant: C/C(S)=C(/C)Cl.FC1(F)C2=C1C2
Product: C=C(Cl)[C@@](C)(S)[C@]12C[C@H]1C2(F)F
Reaction energy: -71 kcal/mol